Isomers, calculated energies in kcal/mol (electronic energies, gas phase; best shapes found; ±0.5 kcal/mol)

isomer,energy
CCC(=O)S(=O)[O-],0.0
C=C([O-])S(C)(=O)=O,13.8
C=C(OC)S(=O)[O-],28.5
C=S(=O)([O-])C(C)=O,29.9
C=C([O-])S(=C)(=O)O,52.4
[CH-]=C(O)S(C)(=O)=O,57.6

---

isomer,energy
C#CC(Cl)C(=C)N=C,0.0
C#CC(Cl)C1=NCC1,2.2
C=C1[C@H](Cl)[C@]12CC=N2,8.5